Lowest calculated barriers found (gas phase, no zero-point energy; reactants and products apart; ±0.03 eV)

reaction, barrier, reaction energy (eV)
C=CC(C)(C)N.Cc1ooo[pH]c1F >> Cc1ooop(C(C)C(C)(C)N)c1F  1.07  -1.62
CNPC(C)O/C(=C/F)OC >> C/C=P\NC.COC(=O)CF  1.33  -0.86
CNPC(C)O/C(=C/F)OC >> C/C=P\NC.CO/C(O)=C\F  2.49  0.45
CNPC(C)O/C(=C/F)OC >> C=CPNC.CO/C(O)=C\F  2.79  0.69
CNPC(C)O/C(=C/F)OC >> CNPC(C)O.COC#CF  3.86  2.50